Lowest calculated barriers found (gas phase, electronic energies; products apart; closed-shell steps only; ±0.6 kcal/mol)

Reactions of S=CC1=CCCCN1
* C=C.C=CC(=N)C=S, barrier 66.8 kcal/mol, ΔE = 47.6 kcal/mol  (retro-[4+2] cycloaddition)
* S/C=C1\C=CCCN1, barrier 68.7 kcal/mol, ΔE = 5.8 kcal/mol  ([1,5] hydrogen shift)
* C=CC/C=C(\N)C=S, barrier 80.3 kcal/mol, ΔE = 16.7 kcal/mol
* C=CCCC(=N)C=S, barrier 87.9 kcal/mol, ΔE = 21.3 kcal/mol
* C=CNC(C=C)C=S, barrier 87.9 kcal/mol, ΔE = 30.9 kcal/mol
* S/C=C1\NC[C@@H]2C[C@H]12, barrier 88.0 kcal/mol, ΔE = 14.0 kcal/mol
* C=N/C(C=S)=C\CC, barrier 111.2 kcal/mol, ΔE = 24.2 kcal/mol

---

Reactions of C[C@@H](N)NCC[C@@](C)(O)NS
* CC(=O)CCNC(C)N.NS, barrier 50.9 kcal/mol, ΔE = 13.9 kcal/mol
* C/C(CCNC(C)N)=N/S.O, barrier 63.8 kcal/mol, ΔE = 12.2 kcal/mol  (loss of water)
* C.CC(O)(CCNC=N)NS, barrier 96.0 kcal/mol, ΔE = 12.6 kcal/mol  (loss of methane)